Calculated reactions, lowest barriers found (electronic energies, gas phase; products apart; closed-shell steps only; ±0.7 kcal/mol)

**C/C([SiH3])=C\C1(C)CCOC1**

| product | barrier (kcal/mol) | reaction energy (kcal/mol) |
|---|---|---|
| C=C([SiH3])/C=C(\C)CCOC | 73 | 16 |
| C=C([SiH3])/C=C(\C)COCC | 76 | 14 |
| C.C=C([SiH3])/C=C1/CCOC1 | 78 | 18 |
| C.C=C([SiH3])/C=C1\CCOC1 | 79 | 19 |
| C=CC(C)(/C=C(\C)[SiH3])CO | 84 | 10 |

---

**C=C[C@H](O)C[C@@H](C=C)[C@@H]1CO1**

| product | barrier (kcal/mol) | reaction energy (kcal/mol) |
|---|---|---|
| O[C@H]1CCCC=C([C@@H]2CO2)C1 | 51 | -21 |
| OC1=CCCC[C@@H]([C@@H]2CO2)C1 | 53 | -20 |
| C=C/C(=C\CO)CC(O)C=C | 63 | -12 |
| C=C[C@H]1C[C@H]([C@@H]2CO2)CCO1 | 71 | -10 |